Calculated relative energies of isomers, kJ/mol (gas phase, no zero-point energy; best shapes found)

N=C(Br)/C=C\N < C=C(Br)C(=N)N < N=C=C(Br)CN < NCC1(Br)C=N1
0, 27 ± 2, 122 ± 2, 173 ± 2

---

Cc1coc(=O)o1 < C=C(C=O)C(=O)O < CC1(C=O)OC1=O
0, 13 ± 1, 129 ± 1

---

CC(Br)C(=O)C(=N)N < C/C(Br)=C(\O)C(=N)N < C/C(Br)=C(\[O-])C(N)=[NH2+] < C[C@]1(Br)NC(=N)[C@@H]1O
0, 29 ± 2, 73 ± 3, 77 ± 2

---

CC1=NC(C)[SiH2]1 < C=C1NC(C)[SiH2]1 < C=C([SiH2-])/[NH+]=C\C
0, 26 ± 2, 220 ± 2